Computed reactions, easiest found (gas phase, electronic energies; reactants and products apart; closed-shell steps only)

**CCOPN(C)N**
- CCO[P-]N(C)[NH3+]: activation energy 51.6 ± 0.5 kcal/mol, ΔE 48.4 ± 0.5 kcal/mol  ([1,3] hydrogen shift)
- CCO/P=N/C.N: activation energy 54.6 ± 0.5 kcal/mol, ΔE -18.4 ± 0.5 kcal/mol  (loss of ammonia)
- CCO/P=N\C.N: activation energy 59.5 ± 0.5 kcal/mol, ΔE -18.0 ± 0.5 kcal/mol  (loss of ammonia)
- CCO[PH](N)=NC: activation energy 61.5 ± 0.7 kcal/mol, ΔE -32.0 ± 0.5 kcal/mol  ([1,2] shift of a group)
- C=C.CN(N)PO: activation energy 68.8 ± 0.5 kcal/mol, ΔE 17.4 ± 0.5 kcal/mol  (loss of ethylene)
- C=NPOCC.N: activation energy 75.0 ± 0.5 kcal/mol, ΔE -7.5 ± 0.5 kcal/mol  (loss of ammonia)

---

**O=C1NCCN1O**
- OC1=NCCN1O: activation energy 57.5 ± 0.5 kcal/mol, ΔE 15.6 ± 0.5 kcal/mol  ([1,3] hydrogen shift)
- NCCN1OC1=O: activation energy 59.3 ± 0.5 kcal/mol, ΔE 33.4 ± 0.5 kcal/mol
- O=C=NCCNO: activation energy 79.8 ± 0.5 kcal/mol, ΔE 15.4 ± 0.5 kcal/mol

---

**C[C@H](O)O[C@]1(C)SC1=C=O**
- CC(=O)C(=S)C(=O)C(C)O: activation energy 37.4 ± 0.8 kcal/mol, ΔE -24.8 ± 0.7 kcal/mol
- CC(=O)O.CC1=C(C=O)S1: activation energy 52.0 ± 0.7 kcal/mol, ΔE 4.8 ± 0.7 kcal/mol  (loss of acetic acid)
- C[C@@H]1OC(=O)[C@H]2S[C@@]2(C)O1: activation energy 53.1 ± 0.7 kcal/mol, ΔE -42.3 ± 0.7 kcal/mol

---

**N/C=C(/Cl)CS.N=CCOON**
- N=CC(Cl)(CS)NCCOON: activation energy 39.8 ± 0.9 kcal/mol, ΔE -19.7 ± 0.8 kcal/mol  (addition)

---

**C1=CC2CC=C1O2**
- C=Cc1ccco1: activation energy 11.7 ± 0.3 kcal/mol, ΔE -75.3 ± 0.3 kcal/mol  (ring opening)
- [C]1O[C@H]2C[C@H]3[C@@H]1[C@H]32: activation energy 38.9 ± 0.3 kcal/mol, ΔE -1.6 ± 0.3 kcal/mol
- O=C1[C@@H]2C=CC[C@H]12: activation energy 40.2 ± 2.2 kcal/mol, ΔE -50.1 ± 0.3 kcal/mol  ([3,3] sigmatropic shift)

---

**C=C1BC(=O)C1=O**
- O=C=C1C[BH-]1C#[O+]: activation energy 21.4 ± 2.1 kcal/mol, ΔE -19.6 ± 2.1 kcal/mol  ([2,3] sigmatropic shift)